Calculated reactions, lowest barriers found (gas phase, no zero-point energy; reactants and products apart; closed-shell steps only; machine-learned potential)

CN=C=CN

| product | barrier (kcal/mol) | reaction energy (kcal/mol) | kind |
|---|---|---|---|
| CN[C]C=N | 42 ± 1 | 16 ± 1 | [1,4] hydrogen shift |
| C/N=C/C=N | 51 ± 1 | -17 ± 1 | [1,3] hydrogen shift |
| C=N/C=C/N | 71 ± 1 | -15 ± 1 | [1,3] hydrogen shift |
| C=NC#CN.[H][H] | 79 ± 1 | 46 ± 1 | loss of hydrogen |

---

C=C=C1CCC=N1

| product | barrier (kcal/mol) | reaction energy (kcal/mol) | kind |
|---|---|---|---|
| C=CC1=NC=CC1 | 71 ± 1 | -19 ± 1 | [1,5] hydrogen shift |
| C=C/N=C1\CC1=C | 75 ± 1 | 34 ± 1 | [1,5] shift of a group |
| C#CC1=NCCC1 | 86 ± 1 | 1 ± 1 | [1,5] hydrogen shift |
| C=C1C2=NC1CC2 | 89 ± 1 | 78 ± 2 | ring closure (ring of 4) |
| C=C=C=N/C=C\C | 93 ± 2 | 25 ± 1 |  |

---

FOOC1OS1.N=CC(F)=C=O

| product | barrier (kcal/mol) | reaction energy (kcal/mol) | kind |
|---|---|---|---|
| O=C(F)/C(F)=C\NOOC1OS1 | 20 ± 1 | -83 ± 1 |  |

---

C=N[C@@H]1O/C(=N/C)[C@H]1C

| product | barrier (kcal/mol) | reaction energy (kcal/mol) | kind |
|---|---|---|---|
| C=N/C=C/C.CN=C=O | 40 ± 1 | -2 ± 1 | retro-[2+2] cycloaddition |